Addition, calculated (electronic energies, gas phase; relative to separate molecules; closed-shell steps only; from a machine-learned potential)

(barrier, reaction energy; kcal/mol)
C=CO.CC(=N)[Si](C)(C)C | CC(N)(CC=O)[Si](C)(C)C | 11.7 ± 0.7 | -24.4 ± 0.7
CC#CN.N#CN1SC1N | C=C=C(N)C(=N)N1SC1N | 28.6 ± 0.7 | -24.9 ± 0.7
C=P.CC(=N)C(C)(C)C | C=C(NCP)C(C)(C)C | 28.8 ± 0.6 | -13.0 ± 0.6
C=COC.CC(=N)C(=O)O | C=C(NC(C)OC)C(=O)O | 37.1 ± 0.7 | -16.2 ± 0.7
CC(=N)C(C)(C)C.O=CO | C/C(=N/C(O)O)C(C)(C)C | 38.2 ± 0.7 | 4.8 ± 0.7
C#CCC=N.O=P(O)(O)O | C#C/C=C/NP(O)(O)(O)O | 40.6 ± 0.7 | 2.7 ± 0.7
CC(=N)c1ccc(C)cc1.[N-]=[N+]=N | CC(=N)C1=C[C@@H](N=[N+]=[N-])[C@H](C)C=C1 | 45.6 ± 0.9 | 15.0 ± 0.9
N=CCC1CC1.c1c[nH]cn1 | N=C(CC1CC1)C1N=CCN1 | 56.1 ± 0.8 | -1.8 ± 0.8
CC(=N)S(C)(=O)=O.P | CC(=N)S(C)(=O)(O)P | 56.4 ± 0.6 | 44.8 ± 0.6
C#N.CC(=N)F | C=NNC(=C)F | 58.9 ± 0.4 | 28.2 ± 0.4